Calculated reactions (gas phase, electronic energies; relative to separate molecules; closed-shell steps only; machine-learned potential)

# CS[C@@](C)(P)[C@@H](C)N(C)C[SiH3]

| product | barrier (kcal/mol) | kind |
|---|---|---|
| CC(=P)C(C)N(C)C[SiH3].CS | 50.3 ± 0.8 | loss of methanethiol |
| CCN(C)C[SiH3].CSC(C)=P | 94.7 ± 0.8 |  |

# C/N=C(/C=C(\O)S)C1CO1

| product | barrier (kcal/mol) | kind |
|---|---|---|
| CN/C(=C\C(=O)S)C1CO1 | 0.5 ± 0.7 | [1,5] hydrogen shift |
| C/N=C(/C=C(\[OH2+])[S-])C1CO1 | 50.8 ± 0.7 | [1,3] hydrogen shift |
| C/N=C(/CC(O)=S)C1CO1 | 57.6 ± 0.7 | [1,3] hydrogen shift |
| C/N=C(/C=C(\O)S)C(C)=O | 63.2 ± 2.1 |  |
| C/N=C(/C=C=O)C1CO1.S | 64.1 ± 0.7 | loss of hydrogen sulfide |
| C=NC(/C=C(\O)S)=C/OC | 76.1 ± 0.8 |  |

# C#C/C=C(N)/C=C/C

| product | barrier (kcal/mol) | kind |
|---|---|---|
| C=C=CC(=N)/C=C/C | 45.7 ± 0.6 | [1,5] hydrogen shift |
| C=C=CC(N)=C=CC | 89.6 ± 0.6 | [1,5] hydrogen shift |

# CSC(C)(C)C(C)C1CCC1

| product | barrier (kcal/mol) | kind |
|---|---|---|
| CC(C)=C(C)C1CCC1.CS | 63.7 ± 0.8 | loss of methanethiol |
| C=C.C=CC(C)C(C)(C)SC | 74.8 ± 2.1 | retro-[2+2] cycloaddition |

# N#CC=C=C=NSS

| product | barrier (kcal/mol) | kind |
|---|---|---|
| N#C/C=C(/C#N)SS | 25.2 ± 0.6 | [1,3] shift of a group |
| N#CC=C=C=[NH+]S[S-] | 36.8 ± 0.6 | [1,3] hydrogen shift |
| SS[N-]C1=C=CC#[N+]1 | 74.6 ± 0.6 | ring closure (ring of 5) |

# CN[C@@H](C)[Si@H]1CCCPC1

| product | barrier (kcal/mol) | kind |
|---|---|---|
| C=PCCC[SiH2]C(C)NC | 70.5 ± 0.7 |  |
| CN[Si@@H]1CPCCC[C@@H]1C | 73.7 ± 0.8 |  |
| C[C@@H]1N(C)PCCC[Si@H]1C | 76.1 ± 0.7 |  |
| C=CCPC[SiH2]C(C)NC | 85.3 ± 0.7 |  |

# C/C=C/C(CN)B(C)OC

| product | barrier (kcal/mol) | kind |
|---|---|---|
| COB(C)C(C)/C=C/CN | 33.4 ± 0.8 | [1,3] shift of a group |
| C.C/C=C/C=C/N.CB=O | 81.4 ± 0.7 |  |
| CB1OC[C@@H](C)C[C@H]1CN | 105.5 ± 0.7 |  |

# C/C(O)=C1/NS1.CC(CF)OP

| product | barrier (kcal/mol) | kind |
|---|---|---|
| C[C@H](CF)OP[C@]1([C@@H](C)O)NS1 | 29.7 ± 0.9 | addition |